Easiest reactions found, calculated (gas phase, electronic energies; reactants and products apart; closed-shell steps only)

From C=CO/C(F)=C\C
→ C#C.CCC(=O)F: barrier 2.19 ± 0.02 eV, ΔE 0.22 ± 0.02 eV  (loss of acetylene)
→ C=C.C=CC(=O)F: barrier 2.83 ± 0.09 eV, ΔE -0.25 ± 0.02 eV  (loss of ethylene)
From CN(S)C=O.SCCNCCl
→ CN(S)C(O)SCCNCCl: barrier 1.64 ± 0.03 eV, ΔE 0.13 ± 0.03 eV  (addition)
→ CNS.O=CSCCNCCl: barrier 1.98 ± 0.03 eV, ΔE 0.33 ± 0.03 eV
→ CN(S)[C@@H](O)[C@H](Cl)NCCS: barrier 3.52 ± 0.03 eV, ΔE 0.21 ± 0.03 eV  (addition)
→ CN(S)[C@@H](O)[C@@H](S)CNCCl: barrier 3.55 ± 0.04 eV, ΔE 0.10 ± 0.03 eV  (addition)
→ CN(S)COSCCNCCl: barrier 3.96 ± 0.09 eV, ΔE 0.74 ± 0.03 eV  (addition)
From C[C@@H]1C[C@]2(O)CCC(O)=C12
→ CC1C=C(O)CCC(=O)C1: barrier 2.73 ± 0.02 eV, ΔE -1.22 ± 0.02 eV
→ CC1C=C2CCC(O)=C21.O: barrier 3.00 ± 0.02 eV, ΔE 0.96 ± 0.02 eV  (loss of water)
→ CC[C@@]1(O)C[C@@H](C)C1=C=O: barrier 3.48 ± 0.02 eV, ΔE -0.06 ± 0.02 eV
From C=C1CC1(O)F.O=C1CPC1=O
→ C[C@@]1(OC2=CPC2=O)C[C@]1(O)F: barrier 1.60 ± 0.04 eV, ΔE -1.20 ± 0.04 eV  (addition)
→ C=C1CC1(O)F.O=C1CP=C1O: barrier 2.18 ± 0.04 eV, ΔE -0.08 ± 0.04 eV  (hydrogen shift, carried by another molecule)
→ C=C1CC1(F)OPCC(=O)C=O: barrier 2.32 ± 0.04 eV, ΔE -1.00 ± 0.04 eV
From CC#CC1(N)COC=N1
→ CC#C/C(CN)=N/C=O: barrier 2.36 ± 0.03 eV, ΔE 0.17 ± 0.03 eV
→ CC#CC(=N)COC=N: barrier 2.66 ± 0.03 eV, ΔE 0.36 ± 0.03 eV
→ C=C=[C-]C1([NH3+])COC=N1: barrier 2.74 ± 0.03 eV, ΔE 2.47 ± 0.03 eV  ([1,5] hydrogen shift)
→ C#CC.N=C1COC=N1: barrier 3.01 ± 0.03 eV, ΔE 0.60 ± 0.03 eV
→ [C-]#[N+]C(N)(C#CC)CO: barrier 3.14 ± 0.03 eV, ΔE 0.89 ± 0.03 eV
→ C=C=C=C(N)/N=C\OC: barrier 3.66 ± 0.03 eV, ΔE 1.20 ± 0.03 eV
From CN/C(C)=C/P.NC/C(N)=C/O
→ CN[C@@H](C)[C@H](P)[C@@H](O)C(=N)CN: barrier 2.10 ± 0.04 eV, ΔE -0.77 ± 0.04 eV  (addition)
From N/N=C(\F)P
→ NNC(F)=P: barrier 2.05 ± 0.02 eV, ΔE 0.35 ± 0.02 eV  ([1,3] hydrogen shift)
→ F.NN=C=P: barrier 2.09 ± 0.02 eV, ΔE 0.78 ± 0.02 eV  (loss of hydrogen fluoride)
→ NN(P)[C]F: barrier 2.41 ± 0.02 eV, ΔE 1.38 ± 0.02 eV  ([1,2] shift of a group)
From C=C(OC)C(P)S
→ CO[C@@]1(C)S[C@H]1P: barrier 2.05 ± 0.02 eV, ΔE -0.12 ± 0.02 eV
→ CO[C@@]1(C)P[C@@H]1S: barrier 2.30 ± 0.02 eV, ΔE 0.02 ± 0.02 eV
→ C=C(C=P)OC.S: barrier 2.61 ± 0.09 eV, ΔE 0.69 ± 0.02 eV  (loss of hydrogen sulfide)
→ C=C(C=S)OC.P: barrier 3.22 ± 0.02 eV, ΔE 0.96 ± 0.02 eV
→ C#CC(P)S.CO: barrier 3.63 ± 0.02 eV, ΔE 1.60 ± 0.02 eV  (loss of methanol)